Calculated reactions, lowest barriers found (electronic energies, gas phase; relative to separate molecules; products apart, ions in contact; closed-shell steps only; from a machine-learned potential)

product, barrier, reaction energy (kcal/mol)

**NC1ON1CF**
[NH2+]=CO[N-]CF	32.3 ± 0.4	14.2 ± 0.5
NC(=O)NCF	46.2 ± 2.1	-74.7 ± 0.4
NN(C=O)CF	47.2 ± 2.0	-37.5 ± 0.4
NC(O)/N=C/F	51.6 ± 2.0	-46.7 ± 0.4
NC(O)/N=C\F	59.1 ± 2.1	-45.6 ± 0.4
N=CN(O)CF	63.8 ± 0.4	-9.9 ± 0.4

* * *

**S=C1CCCO1.SC1C=NC1**
S[C@@H]1CN[C@H]1SC1=CCCO1	21.6 ± 0.8	-7.7 ± 0.8

* * *

**C=C=C([C@@H]1CO1)[C@@H](O)S**
C=C=C(C=S)C1CO1.O	35.6 ± 0.6	8.2 ± 0.7
CC#CC1CO1.OC=S	38.1 ± 0.6	10.0 ± 0.6
C=C=C(C=O)C1CO1.S	43.1 ± 0.6	8.5 ± 0.6
CC#CC1CO1.O=CS	43.4 ± 0.6	9.1 ± 0.6
C=C/C(=C\C=O)C(O)S	52.0 ± 0.7	-34.1 ± 0.6
O=CCCC#CC(O)S	59.1 ± 0.6	-18.6 ± 0.6
C#C/C(=C\S)C1CO1.O	67.6 ± 0.7	9.0 ± 0.6

* * *

**C=C(F)N(C)O.OC(Br)C(=S)Br**
CN(O)C(C)(F)Br.O=CC(=S)Br	15.8 ± 0.8	-11.1 ± 0.8
C/C(F)=[N+](/C)O.O=CC(=S)Br.[Br-]	23.0 ± 0.8	7.7 ± 0.9
C=C(F)[N-]C.O/[S+]=C(\Br)C(O)Br	33.4 ± 2.2	12.1 ± 2.2
C/N=C(/F)CS[C@@](O)(Br)[C@H](O)Br	35.6 ± 2.2	-59.5 ± 0.8
Br.C=C(F)N(C)OC(=S)C(O)Br	37.1 ± 0.9	-7.3 ± 0.9

* * *

**C=NC=C=C(C)SC**
CS/C(C)=C1/C=NC1	33.7 ± 0.6	-7.3 ± 0.6
C=N/C=C\[C-](C)[S+]=C	38.5 ± 0.6	13.8 ± 0.6
C=NCC#CC.C=S	48.1 ± 0.6	29.9 ± 0.6
C=C(SC)C1=CN1C	63.4 ± 0.7	40.7 ± 0.6
C=N/C=C\C(=C)SC	65.7 ± 0.6	-9.4 ± 0.6
C=N/C=C(\C)C(C)=S	69.4 ± 0.6	-21.7 ± 0.6

* * *

**CC1C=CN2C=C1O2**
CC1C=CN=CC1=O	6.3 ± 0.6	-117.8 ± 0.6

* * *

**C=NN1[C@H](CC)[C@@H]1O**
C/C=C/C(O)/N=N/C	38.3 ± 0.6	-14.1 ± 0.6
CC[C@H]1CN=N[C@H]1O	42.0 ± 0.6	-29.9 ± 0.6
C#N.CC[C@H]1N[C@H]1O	60.5 ± 0.6	-13.2 ± 0.6

* * *

**C/C(=C1/CC1CN)C(C)C**
CC(C)=C(C)/C(C)=C\CN	58.7 ± 2.1	-17.7 ± 0.7
CC(/C=C/N)=C(/C)C(C)C	64.7 ± 2.1	-21.7 ± 0.7
C/C=C(C)\C(=C/CN)CC	90.4 ± 0.7	-16.1 ± 0.7

* * *

**C=NC(C)(C)O.OC(=S)C1CN1**
C=NC(C)(C)OS[C@@H](O)[C@@H]1CN1	69.0 ± 0.9	11.9 ± 0.8

* * *

**C[C@@H](N)C(=O)[C@@H](C)F**
C[C@@H](F)[C@@]1(O)N[C@@H]1C	57.1 ± 0.6	17.0 ± 0.6
C=CC(=O)C(C)N.F	61.2 ± 0.6	13.7 ± 0.6
C/C(F)=C(\O)C(C)N	73.0 ± 0.6	8.3 ± 0.6
C/C(N)=C(\O)C(C)F	73.7 ± 0.6	8.3 ± 0.6

* * *

**CC[C@@H](Cl)[C@@H](C=N)OC**
C=O.CCC(Cl)/C=C/N	54.7 ± 0.6	9.1 ± 0.6
C/C=C\C(C=N)OC.Cl	59.9 ± 0.6	18.3 ± 0.6
CCC(Cl)C=C=N.CO	83.7 ± 0.6	20.8 ± 0.6
C#N.CCC(Cl)COC	100.2 ± 0.7	8.9 ± 0.6

* * *

**C=C=C1CCC(=C)C(=C)O1**
C=C=C1CCC2=C(CC2)O1	44.1 ± 0.4	7.8 ± 0.4
C=C1CCC#CCCC1=O	46.2 ± 0.4	-12.7 ± 0.4
C=C1C[C@@]23O[C@@]12CCC3=C	57.9 ± 0.4	7.8 ± 0.4
C=C=C1OC(=C)[C@@]2(C)C[C@@H]12	79.9 ± 2.0	1.7 ± 0.4